Easiest reactions found, calculated (electronic energies, gas phase; relative to separate molecules; products apart, ions in contact; closed-shell steps only)

O=C1CC1(F)CCO
* O[C@]12C[C@@]1(F)CCO2, barrier 1.54 ± 0.03 eV   ΔE -0.58 ± 0.02 eV
* CC1(F)CCOC1=O, barrier 1.55 ± 0.02 eV   ΔE -2.48 ± 0.03 eV
* O=C1CC(F)CCO1, barrier 2.20 ± 0.03 eV   ΔE -2.41 ± 0.03 eV
* C=O.CC1(F)CC1=O, barrier 4.18 ± 0.03 eV   ΔE 0.79 ± 0.02 eV  (loss of formaldehyde)


C=CC=C=NCC(C)(S)SC
* C=CCC1=NCC(C)(SC)S1, barrier 1.45 ± 0.03 eV   ΔE -1.32 ± 0.03 eV
* CSC(C)(S)C/N=C1\C=CC1, barrier 1.61 ± 0.03 eV   ΔE -0.02 ± 0.03 eV  (ring closure (ring of 4))
* C=CC=C=NCC(C)([S-])[SH+]C, barrier 1.81 ± 0.03 eV   ΔE 1.51 ± 0.03 eV  ([1,3] hydrogen shift)
* C=C/C=C1\NCC(C)(SC)S1, barrier 2.01 ± 0.04 eV   ΔE -1.11 ± 0.03 eV
* C=CC=C=NCC(=C)SC.S, barrier 2.60 ± 0.03 eV   ΔE 0.96 ± 0.03 eV  (loss of hydrogen sulfide)
* C=C/C=C/N=C/C(C)(S)SC, barrier 3.23 ± 0.03 eV   ΔE -0.51 ± 0.03 eV  ([1,3] hydrogen shift)


CCC/C(=C/F)C(C)C
* CC(C)[C@]1(CF)C[C@H]1C, barrier 3.40 ± 0.09 eV   ΔE 0.21 ± 0.03 eV
* CC[C@H]1[C@H](F)[C@H]1C(C)C, barrier 3.54 ± 0.03 eV   ΔE 0.32 ± 0.03 eV
* CCC/C=C(/F)C(C)C, barrier 4.55 ± 0.03 eV   ΔE -0.14 ± 0.03 eV


NC(=O)C1=CC1N
* NC([O-])=C=CC=[NH2+], barrier 0.82 ± 0.02 eV   ΔE 0.38 ± 0.02 eV  (ring opening)
* N=C(O)C1=CC1N, barrier 2.08 ± 0.02 eV   ΔE 0.49 ± 0.02 eV  ([1,3] hydrogen shift)


CO[C@H](O)[C@@](C)(S)C1=NC1
* C/N=C1\S[C@]1(C)[C@@H](O)OC, barrier 1.84 ± 0.03 eV   ΔE -0.80 ± 0.03 eV
* CC(S)(C=O)C1=NC1.CO, barrier 2.04 ± 0.03 eV   ΔE 0.73 ± 0.03 eV  (loss of methanol)


CC(=O)CC(C)C1=C(N)C1
* C=C([C]N)C(C)CC(C)=O, barrier 1.57 ± 0.03 eV   ΔE 0.10 ± 0.03 eV  (ring opening)
* C=C(C)OC1(N)C/C1=C\C, barrier 2.02 ± 0.03 eV   ΔE 0.35 ± 0.03 eV  ([3,3] sigmatropic shift)
* C=C(C=N)C(C)CC(C)=O, barrier 3.22 ± 0.03 eV   ΔE -1.38 ± 0.03 eV


CN(C)/C=N/S.OCC1NN1
* CN(C)C(NS)OCC1NN1, barrier 1.45 ± 0.03 eV   ΔE -0.25 ± 0.03 eV  (addition)


CC(C)(C)[O+]1CC1CC=N
* CC1(C)CC(CC=[NH2+])CO1, barrier 1.34 ± 0.03 eV   ΔE -1.57 ± 0.03 eV
* C=CCC=N.C[O+]=C(C)C, barrier 2.91 ± 0.03 eV   ΔE -0.09 ± 0.03 eV


S=C(Br)N=C=NC1=NC1
* N#CCS/C(Br)=N\C#N, barrier 1.22 ± 0.03 eV   ΔE -1.97 ± 0.03 eV
* N#C/N=C(/Br)SC1=NC1, barrier 1.72 ± 0.03 eV   ΔE -0.26 ± 0.03 eV  ([1,5] shift of a group)
* BrC1=NC2=NC23CN3S1, barrier 2.11 ± 0.03 eV   ΔE 1.27 ± 0.03 eV
* N#C/N=C1/CN1C(=S)Br, barrier 2.17 ± 0.03 eV   ΔE -0.51 ± 0.03 eV  ([1,5] shift of a group)


O=C1CNN(F)NC1=S
* [O-]C1(F)CNN=[NH+]C1=S, barrier 0.31 ± 0.03 eV   ΔE -0.39 ± 0.03 eV
* F.O=C1CNN=NC1=S, barrier 0.68 ± 0.03 eV   ΔE -0.87 ± 0.03 eV  (loss of hydrogen fluoride)
* N=C(S)C(=O)C/N=N\F, barrier 1.57 ± 0.03 eV   ΔE -0.66 ± 0.03 eV
* O=C1CNN(F)N=C1S, barrier 1.71 ± 0.03 eV   ΔE 0.37 ± 0.03 eV  ([1,3] hydrogen shift)


C=C1ON2COC12
* C=NOC(=C)C=O, barrier 1.00 ± 0.02 eV   ΔE -1.44 ± 0.02 eV
* O=C1CN2COC12, barrier 1.07 ± 0.09 eV   ΔE -1.66 ± 0.02 eV  ([1,3] shift of a group)
* C=C1C=NO1.C=O, barrier 2.02 ± 0.03 eV   ΔE 0.07 ± 0.02 eV  (retro-[2+2] cycloaddition)


C=CC(O)(CN)C(=O)F
* C/C=C(\O)C(=O)F.C=N, barrier 1.93 ± 0.03 eV   ΔE 0.71 ± 0.03 eV
* C=C/C(O)=C(/O)F.C=N, barrier 2.00 ± 0.03 eV   ΔE 1.92 ± 0.03 eV
* C[C@H]1NC[C@]1(O)C(=O)F, barrier 3.32 ± 0.03 eV   ΔE 0.33 ± 0.03 eV
* C#C.NC/C(O)=C(/O)F, barrier 3.52 ± 0.03 eV   ΔE 2.67 ± 0.03 eV  (loss of acetylene)
* C=CC(=O)C(=O)F.CN, barrier 4.38 ± 0.03 eV   ΔE 0.92 ± 0.03 eV  (loss of methylamine)